Computed reactions, easiest found (electronic energies, gas phase; relative to separate molecules; products apart, ions in contact; closed-shell steps only)

reaction, barrier, reaction energy (kJ/mol)
N#CN(CF)C(=O)ON>>N#CN(CF)C(=O)[NH2+][O-]  176 ± 3  141 ± 3
N#CN(CF)C(=O)ON>>N=c1[nH]oc(=O)n1CF  241 ± 3  -83 ± 3
N#CN(CF)C(=O)ON>>N#CN(CF)C1(O)NO1  278 ± 3  104 ± 3
N#CN(CF)C(=O)ON>>N#CO/C(=N/CF)ON  280 ± 3  140 ± 3
N#CN(CF)C(=O)ON>>C=NC(=O)ON.N#CF  330 ± 3  167 ± 3
N#CN(CF)C(=O)ON>>NOC(=O)N=C=NCF  363 ± 3  30 ± 3
COC1CON1.O=C1NCC1=S>>CO[C@H]1NO[C@@H]1SC1=C(O)NC1  241 ± 9  -22 ± 4
C=C(Cl)C(CC)=C(C)C>>C=C(C)/C(CC)=C(\C)Cl  164 ± 3  -8 ± 3
C=C(Cl)C(CC)=C(C)C>>C=C=C(CC)C(=C)C.Cl  213 ± 3  112 ± 3
CC(=O)/C=C(\[O-])CC(=O)O>>CC(=O)CC(=O)CC(=O)[O-]  40 ± 2  -2 ± 2
CC(=O)/C=C(\[O-])CC(=O)O>>C=C([O-])C(C(C)=O)C(=O)O  208 ± 2  102 ± 2
CC(=O)/C=C(\[O-])CC(=O)O>>CC(=O)/C=C(/C)[O-].O=C=O  228 ± 2  -8 ± 2